Calculated barriers for different R in [R]CNC(C)=O ([1,3] shift of a group) (gas phase, electronic energies; closed-shell steps only; lowest routes found; from a machine-learned potential, ±0.5 kcal/mol)

R = amino: CC(=O)NCN → CC(=N)OCN

| R | barrier (kcal/mol) | reaction energy (kcal/mol) |
|---|---|---|
| cyano | 73 | 17 |
| cyanomethyl | 74 | 17 |
| methyl | 72 | 15 |
| trimethylsilyl | 70 | 17 |
| dimethylamino | 45 | 15 |
| tert-butyl | 73 | 16 |
| H | 74 | 16 |
| chloro | 77 | 17 |
| ethynyl | 73 | 17 |
| hydroxy | 66 | 13 |
| fluoro | 76 | 16 |
| amino | 55 | 12 |
| difluoromethyl | 75 | 18 |
| chloromethyl | 75 | 17 |
| silyl | 71 | 18 |
| methoxymethyl | 75 | 18 |
| dimethylphosphino | 67 | 17 |